Calculated reactions, lowest barriers found (gas phase, electronic energies; relative to the pair in contact; products in contact; ±0.03 eV)

reaction, barrier, reaction energy (eV)
C/C=C/[N+](=O)[O-].O=N[O-] >> C=CC=[N+]([O-])[O-].O=NO  0.51  0.30
C/C=C/[N+](=O)[O-].O=N[O-] >> C/C=C\ON=O.O=N[O-]  1.76  0.19
O=[N+]([O-])/C=C/CF.O=[N+]=O >> N#[O+].O=[N+]([O-])[C@H]1O[C@@H]1CF  1.70  -1.01
NC/C=C\[N+](=O)[O-].O=[N+]=O >> [NH2+]=C/C=C\N(O)O[N+](=O)[O-]  0.80  -1.44
CO/C=C/[N+](=O)[O-].O=[N+]=O >> COC(C=[N+]=O)O[N+](=O)[O-]  1.09  0.48
CO/C=C/[N+](=O)[O-].O=[N+]=O >> C/[O+]=C\C([O-])[N+](=O)[O-].N#[O+]  1.22  -0.64
CO/C=C/[N+](=O)[O-].O=[N+]=O >> COC=C=[N+](O)O[N+](=O)[O-]  2.96  1.48